Computed reactions, easiest found (gas phase, electronic energies; relative to separate molecules; products apart, ions in contact; closed-shell steps only; machine-learned potential)

**O=C(O)/C=[O+]\CS**
→ C=[SH+].O=CC(=O)O: activation energy 11 ± 2 kJ/mol, reaction energy 0 ± 2 kJ/mol
→ [CH]OC[SH+]C(=O)O: activation energy 236 ± 2 kJ/mol, reaction energy +213 ± 2 kJ/mol
→ O=C(O)COC=[SH+]: activation energy 239 ± 9 kJ/mol, reaction energy -98 ± 2 kJ/mol
→ OC(O)=C=[O+]CS: activation energy 242 ± 2 kJ/mol, reaction energy +138 ± 2 kJ/mol

---

**CC1=C[SiH]1O.O/C=C(/O)CF**
→ C=C(C)[SiH]=O.O/C=C(/O)CF: activation energy 116 ± 3 kJ/mol, reaction energy -4 ± 3 kJ/mol
→ CC1=C[SiH]1O.O=CC(O)CF: activation energy 127 ± 3 kJ/mol, reaction energy -43 ± 3 kJ/mol

---

**C=C=CCC(=S)C(N)C(O)O**
→ C=C=CCC(=S)C(N)C=O.O: activation energy 189 ± 3 kJ/mol, reaction energy +61 ± 3 kJ/mol
→ C=C1CCC(=S)[C@@H](N)[C@H](O)O1: activation energy 254 ± 3 kJ/mol, reaction energy -77 ± 3 kJ/mol
→ C=C=CCC=S.N=CC(O)O: activation energy 455 ± 3 kJ/mol, reaction energy +123 ± 3 kJ/mol

---

**CC[C@@H]1C[C@@H]1CS**
→ CCCCC1CS1: activation energy 241 ± 2 kJ/mol, reaction energy -43 ± 2 kJ/mol
→ CCC(C)/C=C/S: activation energy 305 ± 9 kJ/mol, reaction energy -33 ± 2 kJ/mol
→ C=S.CCC1CC1: activation energy 333 ± 2 kJ/mol, reaction energy +115 ± 2 kJ/mol

---

**C[NH2+][BH-](C)C**
→ CNB(C)C.[H][H]: activation energy 165 ± 2 kJ/mol, reaction energy -15 ± 1 kJ/mol
→ C.CBNC: activation energy 189 ± 2 kJ/mol, reaction energy -44 ± 1 kJ/mol
→ CBN.CC: activation energy 431 ± 2 kJ/mol, reaction energy -67 ± 2 kJ/mol

---

**C=C(CO)C1=C(N=O)COC1**
→ OCC1=C2COCC2=NOC1: activation energy 69 ± 3 kJ/mol, reaction energy -68 ± 3 kJ/mol
→ C=CC1=C(N=O)COC1.C=O: activation energy 401 ± 3 kJ/mol, reaction energy +87 ± 3 kJ/mol
→ C=C(CO)C1COC=C1N=O: activation energy 439 ± 9 kJ/mol, reaction energy -4 ± 3 kJ/mol

---

**N/C=C1/[C@H]2C[C@@H]12**
→ C=CC=C=CN: activation energy 161 ± 2 kJ/mol, reaction energy -90 ± 2 kJ/mol

---

**CC(=O)N(C)[C@@]1(C#N)C[C@@H]1C**
→ C=CCC(=C=N)N(C)C(C)=O: activation energy 220 ± 3 kJ/mol, reaction energy +101 ± 3 kJ/mol

---

**O=C=C1NC2=C(OC2)S1**
→ C=c1[nH]c(=C=O)sc1=O: activation energy 83 ± 3 kJ/mol, reaction energy -249 ± 3 kJ/mol
→ O=C=C1[N-]C2COC2=[S+]1: activation energy 232 ± 3 kJ/mol, reaction energy +21 ± 9 kJ/mol

---

**C/C=N/CBr.NNC/C=C/F**
→ C[C@@H](/N=C/Br)[C@@H](F)CCNN: activation energy 147 ± 3 kJ/mol, reaction energy -102 ± 3 kJ/mol
→ CCN(CBr)C(F)/C=C\NN: activation energy 160 ± 3 kJ/mol, reaction energy -95 ± 3 kJ/mol
→ C=CN(CBr)C(F)CCNN: activation energy 176 ± 3 kJ/mol, reaction energy -78 ± 3 kJ/mol

---

**C=C[C@@]1(N=C)CO[C@@H]1S**
→ C=C[C@@]12CO[C@@H]1SCN2: activation energy 139 ± 3 kJ/mol, reaction energy -83 ± 3 kJ/mol
→ C=CC(C=S)(CO)N=C: activation energy 150 ± 3 kJ/mol, reaction energy -32 ± 3 kJ/mol
→ C=C/C(COC=S)=N\C: activation energy 159 ± 3 kJ/mol, reaction energy -71 ± 3 kJ/mol
→ C=N/C(=C\C)COC=S: activation energy 187 ± 3 kJ/mol, reaction energy -69 ± 3 kJ/mol
→ C#N.C/C=C1/COC1S: activation energy 192 ± 3 kJ/mol, reaction energy +6 ± 3 kJ/mol
→ C=CC(=C)N=C.O=CS: activation energy 226 ± 3 kJ/mol, reaction energy -23 ± 3 kJ/mol
→ C=C/C(=C/S)N=C.C=O: activation energy 230 ± 3 kJ/mol, reaction energy +22 ± 3 kJ/mol

---

**C=C=NCCN.CN1CPC1**
→ C[C]N(CCN)P1CN(C)C1: activation energy 142 ± 4 kJ/mol, reaction energy +8 ± 3 kJ/mol